Loss of methanethiol: 10 computed examples (electronic energies, gas phase; closed-shell steps only; from a machine-learned potential)

barrier in eV
- CSC[C]O → C=C=O.CS: 0.82 ± 0.02
- CSC(N)(F)/C=C\N → CS.N=C/C=C(\N)F: 1.44 ± 0.02
- CS[C@H](N)[C@@]1(O)C[C@H]1C → CS.C[C@@H]1C[C@]1(O)C=N: 1.86 ± 0.03
- CCCCOCC(O)SC → CCCCOCC=O.CS: 2.19 ± 0.03
- CSC=C=C(P)C(C)Br → C#CC(=P)C(C)Br.CS: 2.32 ± 0.03
- CSC(=N)C(C)(CN)SC → CS.CSC(C)(C#N)CN: 2.61 ± 0.03
- CC[C@H](ON[C@@H](C)F)SC → C/C=C/ONC(C)F.CS: 3.10 ± 0.03
- C=C(NN)SC → C#CNN.CS: 3.11 ± 0.02
- CCCCOCC(O)SC → CCCCO/C=C/O.CS: 3.17 ± 0.09
- NCC(N)(CS)C(=O)CO → CS.N=C(CN)C(=O)CO: 4.54 ± 0.03